Lowest calculated barriers found (gas phase, electronic energies; relative to separate molecules; ±0.6 kcal/mol)

Reactions of C#COC(F)(F)F.CO
- C[OH+]/C=[C-]/OC(F)(F)F: activation energy 35 kcal/mol   ΔE = 32 kcal/mol
- C=C(OC)OC(F)(F)F: activation energy 36 kcal/mol   ΔE = -49 kcal/mol
- C/C=C(\O)OC(F)(F)F: activation energy 65 kcal/mol   ΔE = -60 kcal/mol